Lowest calculated barriers found (gas phase, no zero-point energy; products apart; closed-shell steps only; machine-learned potential)

**CC1N=C(F)S1**

| product | barrier (kcal/mol) | reaction energy (kcal/mol) | kind |
|---|---|---|---|
| C/C=N/C(F)=S | 18.7 ± 0.4 | -2.6 ± 0.4 | ring opening |
| CC=S.N#CF | 67.1 ± 0.4 | 32.1 ± 0.4 | retro-[2+2] cycloaddition |
| CC1=[NH+][C-](F)S1 | 70.3 ± 0.4 | 38.0 ± 0.4 | [1,2] hydrogen shift |

**O=CC1=NCNC1**

| product | barrier (kcal/mol) | reaction energy (kcal/mol) | kind |
|---|---|---|---|
| C=NC(C=N)C=O | 62.5 ± 0.5 | 17.2 ± 0.5 |  |
| [C-]#[O+].[C]1CNCN1 | 65.2 ± 0.5 | 35.7 ± 0.5 | loss of carbon monoxide |
| O=CC1=NC[NH2+][CH-]1 | 70.7 ± 0.5 | 38.9 ± 0.5 | [1,2] hydrogen shift |
| C=NC/N=C/C=O | 81.7 ± 2.1 | 19.6 ± 0.5 |  |
| O/C=C1\CNC=N1 | 93.8 ± 0.6 | -0.7 ± 0.5 | [1,5] hydrogen shift |

**C=C(C)C(C)/C(=C/S)CC**

| product | barrier (kcal/mol) | reaction energy (kcal/mol) | kind |
|---|---|---|---|
| CC[C@]1(C=S)[C@H](C)C1(C)C | 48.2 ± 0.7 | 4.8 ± 0.7 |  |
| C.C=C(C)C(C)C(=C)C=S | 65.3 ± 0.7 | 16.2 ± 0.7 | loss of methane |
| C#CC.C/C=C(/CC)CS | 73.6 ± 0.7 | 37.5 ± 0.7 |  |
| C=C(C)[C@@]1(C)[C@@H](CC)[C@H]1S | 75.2 ± 0.7 | 8.6 ± 0.7 |  |

**CC/N=C(\CC)NS**

| product | barrier (kcal/mol) | reaction energy (kcal/mol) | kind |
|---|---|---|---|
| CCN/C(CC)=N/S | 38.8 ± 0.6 | -5.2 ± 0.6 | [1,3] hydrogen shift |
| C/C=C(/NCC)[NH2+][S-] | 77.0 ± 0.6 | 19.8 ± 0.6 |  |
| CC.CCN=C=NS | 92.2 ± 0.6 | 23.0 ± 0.6 | loss of ethane |
| C.C=N/C(CC)=N\S | 109.8 ± 0.6 | 18.3 ± 0.6 | loss of methane |